Computed reactions, easiest found (gas phase, no zero-point energy; reactants and products apart; closed-shell steps only)

O=CCN=C=S.[SiH4]

| product | barrier (kJ/mol) | reaction energy (kJ/mol) | kind |
|---|---|---|---|
| [SiH3]OCCN=C=S | 141 ± 2 | -186 ± 2 | addition |
| O=CCN([SiH3])C=S | 150 ± 2 | -134 ± 2 | addition |
| O=CC/N=C/S[SiH3] | 174 ± 2 | -107 ± 2 | addition |
| [SiH3]N1CCOC1=S | 193 ± 2 | -192 ± 2 |  |

---

CC1(C)N=C1N.COCCOC

| product | barrier (kJ/mol) | reaction energy (kJ/mol) | kind |
|---|---|---|---|
| COC[C@H](OC)[C@@]1(N)NC1(C)C | 326 ± 4 | -102 ± 4 | addition |

---

CN=C=S.CO

| product | barrier (kJ/mol) | reaction energy (kJ/mol) | kind |
|---|---|---|---|
| C/N=C(/S)OC | 154 ± 2 | -6 ± 2 | addition |
| C/N=C(\S)CO | 276 ± 2 | -41 ± 2 | addition |
| C/N=C(/S)CO | 324 ± 2 | -8 ± 2 | addition |

---

CC(C)OCOCP

| product | barrier (kJ/mol) | reaction energy (kJ/mol) | kind |
|---|---|---|---|
| C=P.CC(C)OCO | 223 ± 2 | 46 ± 2 |  |
| C=CC.OCOCP | 285 ± 2 | 70 ± 2 | loss of propene |
| COC(C)C.O=CP | 302 ± 2 | 45 ± 2 |  |
| C=O.CC(C)OCP | 315 ± 2 | 59 ± 2 | loss of formaldehyde |